Lowest calculated barriers found (electronic energies, gas phase; products apart; machine-learned potential, ±0.7 kcal/mol)

reaction, reaction energy, barrier (kcal/mol)
CC#C[C@@H](C)[C@@](C)(N)CS >> CC(=N)CS.CC=C=CC  19.9  53.6
CC#C[C@@H](C)[C@@](C)(N)CS >> CC#CC(C)/C(C)=C/S.N  16.0  65.9
CC#C[C@@H](C)[C@@](C)(N)CS >> C=C(N)CS.CC=C=CC  22.4  67.0
CC#C[C@@H](C)[C@@](C)(N)CS >> C=S.CC#C[C@@H](C)[C@@H](C)N  29.5  73.6
CC#C[C@@H](C)[C@@](C)(N)CS >> C/C=C1/N[C@@](C)(CS)[C@@H]1C  -7.1  76.4
CC#C[C@@H](C)[C@@](C)(N)CS >> CC1=C[C@@H](C)[C@](C)(CS)N1  -28.0  84.6
CC#C[C@@H](C)[C@@](C)(N)CS >> CC#CCC.CC(=N)CS  17.8  97.5